Computed reactions, easiest found (gas phase, electronic energies)

Reactant: CC#C/N=C\C(C)O
Product: CC=C=N/C=C(\C)O
Barrier: 49.2 ± 0.6 kcal/mol
Reaction energy: -13.5 ± 0.6 kcal/mol

Reactant: CC#C/N=C\C(C)O
Product: CC=C=N/C=C(/C)O
Barrier: 49.6 ± 0.6 kcal/mol
Reaction energy: -17.8 ± 0.6 kcal/mol

Reactant: CC#C/N=C\C(C)O
Product: C/C=C1\N=CC(C)O1
Barrier: 52.0 ± 0.6 kcal/mol
Reaction energy: -35.5 ± 0.6 kcal/mol

Reactant: CC#C/N=C\C(C)O
Product: C/C=C/N=C=C(C)O
Barrier: 65.6 ± 0.6 kcal/mol
Reaction energy: -4.4 ± 0.6 kcal/mol

Reactant: CC#C/N=C\C(C)O
Product: CC=C=N[C@H]1C[C@@H]1O
Barrier: 66.2 ± 2.1 kcal/mol
Reaction energy: 3.1 ± 0.6 kcal/mol

Reactant: CC#C/N=C\C(C)O
Product: CC(C)=C=N/C=C/O
Barrier: 72.0 ± 2.1 kcal/mol
Reaction energy: -9.2 ± 0.6 kcal/mol